Computed reactions and their energies (electronic energies, gas phase; products apart; closed-shell steps only; ±0.6 kcal/mol)

reaction, reaction energy (kcal/mol)
CCC(C)(C)CNO>>CCC(C)(C)C=N.O  -27
CCC(C)(C)CNO>>CCC(C)(C)NCO  -30